Computed reactions, easiest found (gas phase, electronic energies; products apart; closed-shell steps only; machine-learned potential)

reaction, barrier, reaction energy (eV)
CCN(CF)SC>>F.[CH]N(CC)SC,2.00 ± 0.02,2.20 ± 0.02
CCN(CF)SC>>C=S.CCNCF,2.51 ± 0.02,0.78 ± 0.02
CCN(CF)SC>>C=C.CSNCF,3.49 ± 0.02,0.94 ± 0.02
CO/C(Cl)=C1/CCCC(N)C1>>C=C(CC/C=C/N)C(Cl)OC,3.04 ± 0.03,0.81 ± 0.03
CO/C(Cl)=C1/CCCC(N)C1>>C[C@@]1(C(=O)Cl)CCC[C@@H](N)C1,3.40 ± 0.09,-1.34 ± 0.03
CO/C(Cl)=C1/CCCC(N)C1>>CO/C(Cl)=C(\C)CCCC=N,4.31 ± 0.03,0.72 ± 0.03
CO/C(Cl)=C1/CCCC(N)C1>>CO[C@@H](Cl)[C@@]12CCC[C@@H](C1)N2,4.45 ± 0.03,0.38 ± 0.03
CO/C(Cl)=C1/CCCC(N)C1>>CCC/C(CC=N)=C(\Cl)OC,4.50 ± 0.03,0.70 ± 0.03